Lowest calculated barriers found (gas phase, electronic energies; reactants and products apart; closed-shell steps only; from a machine-learned potential)

C=C(OC)/C(O)=C(\C)Br
- C=C(Br)/C(O)=C(\C)OC: barrier 1.82 ± 0.03 eV, ΔE 0.22 ± 0.03 eV
- COC1=C(O)C(C)(Br)C1: barrier 1.84 ± 0.03 eV, ΔE 0.19 ± 0.03 eV
- Br.C=C=C(O)C(=C)OC: barrier 2.62 ± 0.03 eV, ΔE 1.57 ± 0.03 eV

* * *

NN1C=CSCC1=O
- N[N+]1=CCSC=C1[O-]: barrier 2.71 ± 0.02 eV, ΔE 1.51 ± 0.02 eV
- [NH3+]N1[C-]=CSCC1=O: barrier 2.92 ± 0.02 eV, ΔE 2.79 ± 0.02 eV
- C=C=O.N/N=C/C=S: barrier 2.92 ± 0.09 eV, ΔE 2.02 ± 0.03 eV
- N[NH+]1C=CSC=C1[O-]: barrier 3.51 ± 0.02 eV, ΔE 1.81 ± 0.02 eV

* * *

CN1C[Si@]2(C)N[C@H]12
- C=NC.C[Si]1=CN1: barrier 1.96 ± 0.02 eV, ΔE 1.62 ± 0.02 eV
- CNC[Si]1(C)C=N1: barrier 2.13 ± 0.02 eV, ΔE -0.28 ± 0.02 eV
- [CH2-][Si]12C[N+]1(C)C2N: barrier 2.57 ± 0.02 eV, ΔE 0.97 ± 0.02 eV

* * *

NC1=C(S)CS1
- C=C(S)C(N)=S: barrier 0.97 ± 0.02 eV, ΔE -0.49 ± 0.02 eV
- [NH2+]=C=C(S)C[S-]: barrier 2.64 ± 0.02 eV, ΔE 2.13 ± 0.02 eV

* * *

CC/C(C)=C(\Br)C#N
- C=C(CC)C(Br)=C=N: barrier 2.84 ± 0.02 eV, ΔE 1.17 ± 0.02 eV
- CC[C@H]1C[C@]1(Br)C#N: barrier 3.22 ± 0.09 eV, ΔE 0.49 ± 0.02 eV
- CC1(C(Br)=C=N)CC1: barrier 4.10 ± 0.02 eV, ΔE 1.53 ± 0.02 eV
- C/C=C(/C)C(Br)=C=N: barrier 4.16 ± 0.02 eV, ΔE 1.18 ± 0.02 eV

* * *

PC1OCO1
- C=O.O=CP: barrier 1.60 ± 0.02 eV, ΔE -0.11 ± 0.02 eV
- OCOC=P: barrier 2.16 ± 0.02 eV, ΔE -0.67 ± 0.02 eV

* * *

C=C1S[C@H]2C(=O)[C@@H]1[C@@H](C)C2=O
- C[C@H]1C(=O)C=C2OCC(=S)[C@H]21: barrier 2.66 ± 0.09 eV, ΔE 0.38 ± 0.03 eV
- C[C@H]1C2=CC(=O)[C@H]1C(=S)CO2: barrier 3.69 ± 0.09 eV, ΔE 2.16 ± 0.03 eV

* * *

COC1SC1=O.NSCCN1NO1
- COC(S)C(=O)NSCCN1NO1: barrier 0.65 ± 0.04 eV, ΔE -1.54 ± 0.04 eV